Calculated barriers (gas phase, electronic energies; closed-shell steps only; from a machine-learned potential)

**C=CCC=C=C(C)CC**

| product | barrier (kcal/mol) |
|---|---|
| C#CC(C)(CC)CC=C | 37.0 ± 0.4 |
| CC/C(C)=C1\C=CCC1 | 65.6 ± 0.4 |
| C#C.C=C/C=C(\C)CC | 66.4 ± 0.4 |
| C/C=C/C=C=C(C)CC | 78.5 ± 0.4 |
| CCC1(C)C=CCC=C1 | 88.0 ± 2.0 |

**CCC1C[SiH2]CN1**

| product | barrier (kcal/mol) |
|---|---|
| CCC1C[SiH-]C[NH2+]1 | 60.3 ± 0.5 |
| CC/C=N/C[SiH2]C | 72.6 ± 0.5 |
| C/C=C/C[SiH2]CN | 79.8 ± 0.5 |
| CC[C@@H]1C[Si@@H](C)N1 | 81.8 ± 0.5 |

**N[C@@H]1CCO[C@@]1(S)C=O**

| product | barrier (kcal/mol) |
|---|---|
| NC(CCO)C(=S)C=O | 36.6 ± 0.6 |
| NC(CC=O)/C(S)=C\O | 62.9 ± 0.7 |
| NCCCOC(=S)C=O | 69.1 ± 0.7 |
| N.O=CC1(S)C=CCO1 | 72.6 ± 0.6 |
| NC([C]S)CCO.[C-]#[O+] | 73.9 ± 0.7 |
| C=C[C@@H](N)[C@](O)(S)C=O | 88.4 ± 0.6 |

**S[C@@]12C[C@@H]1COCN2**

| product | barrier (kcal/mol) |
|---|---|
| [S-][C@@]12C[C@@H]1COC[NH2+]2 | 42.9 ± 0.6 |
| CC1COCNC1=S | 51.3 ± 0.6 |
| S=C1CCCOCN1 | 54.6 ± 0.6 |
| C=N[C@]1(S)C[C@@H]1CO | 62.6 ± 0.6 |
| C=C1NCOCC1S | 63.4 ± 2.1 |

**N#COC(=[SH+])O[BH2-]CO**

| product | barrier (kcal/mol) |
|---|---|
| N#COC(S)OBCO | 20.2 ± 0.6 |
| N#COC1(S)OBCO1.[H][H] | 24.6 ± 0.6 |
| N#COC1=[O+]C[BH2-]O1.S | 31.6 ± 0.7 |

**COC(=N)SC(=O)CN**

| product | barrier (kcal/mol) |
|---|---|
| COC#N.NCC(O)=S | 32.0 ± 0.6 |
| COC(N)=S.NC=C=O | 41.8 ± 0.6 |
| COC(=N)S.O=C1CN1 | 66.3 ± 0.6 |
| CO.N#CSC(=O)CN | 68.9 ± 0.6 |
| COC(=N)SCN.[C-]#[O+] | 71.0 ± 0.7 |
| COC(=N)S/C(O)=C\N | 82.2 ± 0.6 |